Substituent effects on [R]c1cc(C(=O)OC)n[nH]1 ([1,5] hydrogen shift), calculated (gas phase, electronic energies; closed-shell steps only; lowest routes found; from a machine-learned potential, ±0.8 kcal/mol)

R = acetoxy: COC(=O)c1cc(OC(C)=O)[nH]n1 → COC(=O)C1=CC(OC(C)=O)N=N1

R,barrier relative to R = H / kcal/mol,reaction energy / kcal/mol
H,0.0,28.7
isopropenyl,1.3,33.2
hydroxymethyl,1.5,29.3
trifluoromethyl,2.2,29.1
acetoxy,4.1,31.4
(R = H: 56.4 kcal/mol)